Easiest computed reactions found for Nc1ccco1, by partner (gas phase, no zero-point energy; reactants and products apart; ±3 kJ/mol)

| partner | products | barrier (kJ/mol) | reaction energy (kJ/mol) |
|---|---|---|---|
| methylborane | CBC1CC=C(N)O1 | 2 | -77 |
| dimethylborane | C[BH-]1OC(=[NH2+])C=CC1C | 71 | -163 |
| hydrogen fluoride | F.N=C1CC=CO1 | 87 | +17 |
| acetic acid | CC(=O)O.N=C1CC=CO1 | 109 | +17 |
| hydrogen cyanide | N=CC1C=COC1=N | 110 | -18 |
| vinyl alcohol | NC1=CC(CC=O)CO1 | 122 | -71 |
| trimethylamine | CN(C)C.N=C1CC=CO1 | 122 | +17 |
| methanethiol | CSC1(N)C=CCO1 | 125 | -24 |
| pyrrole | NC1=C[C@H]([C@H]2C=CN=C2)CO1 | 171 | +28 |